Calculated relative energies of isomers, kcal/mol (gas phase, no zero-point energy; best shapes found; ±0.6 kcal/mol)

N=C(F)/C(O)=C\C=O < OC1C=CON=C1F < O=C/C=C\O/N=C/F < FC1=NOC[C@@H]2O[C@H]12 < OC1=C(F)[N-][OH+]C=C1
0.0, 36.3, 47.3, 55.3, 96.9

O=C1CCC=CCC1F < C=C/C=C/CC(F)C=O < C=CC[C@@H]1C[C@H](F)C1=O < FC1CC2=C1OCCC2 < C[C@H]1C[C@@]12C[C@H](F)C2=O < C=CCC1=C(O)C(F)C1 < C=CCOC1=CCC1F
0.0, 19.1, 21.9, 22.8, 24.6, 30.7, 43.2

N=C(Cl)C=C=CCl < C#C/C(Cl)=C(/N)Cl < N=C(Cl)C#CCCl < NC#C/C(Cl)=C\Cl < NC(Cl)=C=C=CCl
0.0, 4.5, 4.7, 10.0, 15.2

C=C(N)/C(N)=N/C < CN=C=C(N)CN < C=N/[C-]=C(\[NH3+])CN
0.0, 29.6, 74.2